Partners for FCS: lowest calculated barriers found (gas phase, electronic energies; reactants and products apart; closed-shell steps only; from a machine-learned potential, ±0.5 kcal/mol)

| partner | products | barrier (kcal/mol) | reaction energy (kcal/mol) |
|---|---|---|---|
| methylamine | CNCS.F | 52 | -9 |
| 2-methoxybutadiene | CO/C(C)=C/CSCF | 28 | -20 |
| pyridine | FCSC1C=CC=CN1 | 23 | 5 |
| hydrogen chloride | FCCl.S | 61 | 3 |
| nitrone | C=NC.OSCF | 44 | -20 |
| methylenetrimethylphosphorane | CP(C)(C)(C)C(F)S | 23 | -2 |
| 1-methoxybutadiene | C/C=C\C(OC)SCF | 27 | -17 |
| phosphaethene | CPSCF | 31 | -40 |
| 1,3-butadiene | C/C=C\CSCF | 31 | -23 |
| hydroxyborane | [OH2+][BH2-]SCF | 21 | -2 |